[1,2] shift of a group, calculated barrier and reaction energy (gas phase, no zero-point energy; closed-shell steps only)

barrier, reaction energy in kcal/mol
CCC1=C2O[C@](C)([C@@H]1C)[C@H]2O | CC[C@]12[C]O[C@](C)([C@@H]1C)[C@H]2O | 6.5 ± 0.4 | -25.3 ± 0.5
C/[O+]=C/C(C)(C)C | COC(C)[C+](C)C | 18.6 ± 0.3 | 17.3 ± 0.3
O=C=C(F)N=O | O=C(F)C#[N+][O-] | 29.3 ± 0.5 | -27.5 ± 0.4
Br[BH-]1C=[O+]CC1 | BrBC1CCO1 | 32.5 ± 0.4 | 12.3 ± 0.4
C[B-]1(C#[O+])CP1 | CC(=O)B1CP1 | 40.5 ± 0.4 | 26.5 ± 0.4
NCC(Cl)PN | NCC=[PH](N)Cl | 44.5 ± 0.4 | 7.2 ± 0.4
FC#CC1(Cl)CCC1 | F[C]C1=C(Cl)CCC1 | 55.9 ± 0.6 | -1.2 ± 0.6
O=CC1(P)CCO1 | O=CC1=[PH2]CCO1 | 57.5 ± 2.1 | 17.7 ± 0.5
C#CC(F)(F)P(C)C | C#CC(F)=P(C)(C)F | 59.8 ± 0.6 | -1.9 ± 0.6
C#CC1(C[N+](=O)[O-])C=C([O-])OC1=O | C#CC1(CON=O)C=C([O-])OC1=O | 64.0 ± 0.9 | 3.0 ± 0.9
COC1=C(S)CSN=C1F | CC1([O-])C(=[SH+])CSN=C1F | 71.7 ± 0.8 | 41.6 ± 0.7
CCCC(S)C(F)(F)CC | CCC[CH-][SH+]C(F)(F)CC | 89.4 ± 2.1 | 63.5 ± 0.7